Calculated reactions, lowest barriers found (electronic energies, gas phase; reactants and products apart; closed-shell steps only; ±0.6 kcal/mol)

Reactions of CC(=O)OC(=O)CCc1ccccc1.F

| product | barrier (kcal/mol) | reaction energy (kcal/mol) |
|---|---|---|
| CC(O)(F)OC(=O)CCc1ccccc1 | 34 | -10 |
| CC(=O)OC(=O)CC[C@@H]1C=CC=C[C@H]1F | 65 | +23 |

---

Reactions of CO[C@@]([SiH3])(Br)[C@](C)(O)CF

| product | barrier (kcal/mol) | reaction energy (kcal/mol) |
|---|---|---|
| Br.COC(=[SiH2])C(C)(O)CF | 48 | +37 |
| COC(Br)([SiH2]F)C(C)(C)O | 68 | -52 |
| C=C(CF)C([SiH3])(Br)OC.O | 71 | +21 |
| C.CC(O)(CF)C(=O)[SiH2]Br | 77 | -32 |
| COC([SiH3])(Br)/C(C)=C\F.O | 80 | +17 |

---

Reactions of CC[SiH2]OCC(N)O

| product | barrier (kcal/mol) | reaction energy (kcal/mol) |
|---|---|---|
| CC[SiH2]OCC=O.N | 40 | +15 |
| CC[Si@@H]1OC[C@@H](N)O1.[H][H] | 43 | -14 |
| CC.NC1CO[SiH2]O1 | 45 | -16 |
| CC[Si@@H]1N[C@H](O)CO1.[H][H] | 51 | -1 |
| CC.OC1CO[SiH2]N1 | 57 | -4 |
| CC[SiH2]OCC=N.O | 59 | +17 |
| CC[SiH2]O/C=C\O.N | 71 | +18 |

---

Reactions of CN.FCC1CC1

| product | barrier (kcal/mol) | reaction energy (kcal/mol) |
|---|---|---|
| CNCC1CC1.F | 59 | -5 |
| F.NCCC1CC1 | 79 | -12 |